Lowest calculated barriers found (gas phase, electronic energies; relative to separate molecules; closed-shell steps only; ±0.03 eV)

reaction, barrier, reaction energy (eV)
CC(C)(C)/C=C/C#N.OO>>CC(C)(C)C(CC#N)OO  1.82  -0.76
CC(=O)O/C=C\C#N.OO>>CC(=O)OC(CC#N)OO  1.89  -0.96
CC(=O)O/C=C\C#N.OO>>CC(=O)O/C=C\C(=N)OO  2.12  -0.63
N#C/C=C/F.OO>>N#CC(CF)OO  2.32  -0.59
CS(=O)(=O)/C=C\C#N.S>>CS(=O)(O)=CC(S)C#N  1.20  +0.81
CS(=O)(=O)/C=C\C#N.S>>CS(=O)(=O)C(S)C=C=N  1.76  -0.12
N#C/C=C\C(F)(F)F.S>>N=C=CC(S)C(F)(F)F  1.97  +0.06
N#C/C=C\C(F)(F)F.S>>N=C(S)/C=C\C(F)(F)F  2.16  -0.25
N#C/C=C\C(F)(F)F.S>>N#CCC(S)C(F)(F)F  2.38  -1.03
CS(=O)(=O)/C=C/C#N.S>>CS(=O)(O)=CC(S)C#N  1.48  +0.95